Calculated reactions (gas phase, electronic energies; products apart; ±2 kJ/mol)

reactant: CS[C@](C)(CN)[C@:1](O)([SH:2])[Cl:3]
product: CSC(C)(CN)[C:1](O)=[S:2].[ClH:3]
bonds: broken C1–Cl3, S2–H4; formed Cl3–H4
barrier: 122 kJ/mol
reaction energy: 3 kJ/mol

reactant: CS[C@](C)(CN)[C@@:1](S)([OH:2])[Cl:3]
product: CSC(C)(CN)[C:1](S)=[O:2].[ClH:3]
bonds: broken C1–Cl3, O2–H4; formed Cl3–H4
barrier: 123 kJ/mol
reaction energy: -16 kJ/mol

reactant: CS[C@](C)(CN)[C@:1](Cl)([OH:2])[SH:3]
product: CSC(C)(CN)[C:1](Cl)=[O:2].[SH2:3]
bonds: broken C1–S3, O2–H4; formed S3–H4
barrier: 183 kJ/mol
reaction energy: 6 kJ/mol

reactant: CS[C@](C)(CN)[C@:1](Cl)([OH:2])[SH:3]
product: CSC(C)(CN)[C:1](Cl)=[S:3].[OH2:2]
bonds: broken C1–O2, S3–H4; formed O2–H4
barrier: 186 kJ/mol
reaction energy: 40 kJ/mol

reactant: C[C@@H](C[NH2:1])[C@H](CN)[SiH3:2]
product: C[C@H]1C[NH:1][SiH2:2][C@H]1CN.[H:3][H:4]
bonds: broken N1–H3, Si2–H4; formed N1–Si2, H3–H4
barrier: 211 kJ/mol
reaction energy: -4 kJ/mol

reactant: C[C@@H](CN)[C@@H:1]([SiH3])[CH2:2][NH2:3]
product: CC(CN)[C:1]([SiH3])=[CH2:2].[NH3:3]
bonds: broken C1–H4, C2–N3; formed N3–H4
barrier: 271 kJ/mol
reaction energy: 51 kJ/mol

reactant: C[C@H:1]([C@@H]([SiH3])CN)[CH2:2][NH2:3]
product: C[CH2:1]C([SiH3])CN.[CH2:2]=[NH:3]
bonds: broken C1–C2, N3–H4; formed C1–H4
barrier: 435 kJ/mol
reaction energy: 92 kJ/mol

reactant: N[C:4]#C[CH2:3][NH:2]C=[CH2:1]
product: N[C:4](=C=[CH2:3])[CH2:1]C=[NH:2]
bonds: broken N2–C3; formed C1–C4
barrier: 144 kJ/mol
reaction energy: -52 kJ/mol

reactant: C=C[NH:1][CH2:2]C#C[NH2:3]
product: C(=C=[NH:3])=[CH2:2].C=C[NH2:1]
bonds: broken N1–C2, N3–H4; formed N1–H4
barrier: 233 kJ/mol
reaction energy: 86 kJ/mol

reactant: C=C[NH:1]C[C:2]#CN
product: C=C[N:1]1C[CH:2]1[C]N
bonds: broken N1–H3; formed N1–C2, C2–H3
barrier: 300 kJ/mol
reaction energy: 98 kJ/mol

reactant: N[C:4]#[C:3]C[NH:2]C=[CH2:1]
product: N[C:4]1=[CH:3]C[N:2]=C[CH2:1]1
bonds: broken N2–H5; formed C1–C4, C3–H5
barrier: 301 kJ/mol
reaction energy: -179 kJ/mol

reactant: C=CNC[C:1]#C[NH2:2]
product: C=CNC[CH:1]=C=[NH:2]
bonds: broken N2–H3; formed C1–H3
barrier: 322 kJ/mol
reaction energy: -49 kJ/mol